Addition: 10 computed examples (gas phase, no zero-point energy; relative to separate molecules; closed-shell steps only; machine-learned potential)

reaction energy in kJ/mol
BO.COC(=O)/C=C/C=O → COC(=O)/C=C/COBO: -219 ± 3
C1=CC12NCO2.SC1=C(Cl)OC1 → S=C1CO[C@@]1(Cl)[C@H]1C[C@]12NCO2: -215 ± 4
C=CC(=C)OC.NC[SiH3] → C/C=C(\C[SiH2]CN)OC: -124 ± 3
CC(C)(C)/C=C/C=O.O → CC(C)(C)/C=C/C(O)O: -23 ± 2
CN.O=P(O)(O)O → NCP(O)(O)(O)O: 76 ± 2
C=CC(=C)OC.N/C=C/C=O → C=C(CCC(C=N)C=O)OC: -60 ± 3
CC#C/C=C\C=O.Cl → CC#CCC(Cl)C=O: -49 ± 2
NCc1ccc(Cl)cc1.O=CO → NCC1=C[C@@H](OC=O)[C@H](Cl)C=C1: 78 ± 4
NN.O=C/C=C/c1ccccc1 → NNC(C=O)/C=C1\C=CC=CC1: 72 ± 4
NCc1ccccc1.c1ccoc1 → N[C@@H](c1ccccc1)[C@@H]1C=COC1: -35 ± 4